Loss of ethanol, calculated (electronic energies, gas phase; products apart; closed-shell steps only)

(reaction energy; eV)
- OCCC1CCC=N1 → C1=CN=CC1.CCO: 1.00 ± 0.02
- CCOC(C)(O)C=O → CC(=O)C=O.CCO: 0.62 ± 0.01
- CCO/C(CC(N)O)=N\C → C/N=C1/CC(O)N1.CCO: 1.15 ± 0.03
- CCOC(C)(CC)C(C)=O → C/C=C(\C)C(C)=O.CCO: 0.58 ± 0.02
- CCOC1N=C=C(N)N1 → CCO.NC1=C=NC=N1: 1.35 ± 0.09
- CCOC1N=C=C(N)N1 → CCO.[NH-]C1=C=NC=[NH+]1: 1.18 ± 0.09